Computed reactions, easiest found (gas phase, electronic energies; reactants and products apart; closed-shell steps only)

reaction, reaction energy, barrier (kcal/mol)
CCC1CC(C)(C)P1OC>>C=C(C)C.CC/C=P/OC  27.1 ± 0.7  70.1 ± 2.1
CCC1CC(C)(C)P1OC>>C=C(C)C.CC/C=P\OC  26.0 ± 0.7  70.9 ± 2.1
CCN=C=CC[SiH2]C>>C=C.C[SiH2]CCC#N  -3.9 ± 0.6  39.8 ± 0.6
CCN=C=CC[SiH2]C>>C/C=N\[C]CC[SiH2]C  20.4 ± 0.6  64.4 ± 0.6
C/C=C\NCC.O/N=C1/NOP1>>CC/N=C/[C@@H](C)[C@@]1(NO)NOP1  -19.1 ± 0.9  19.5 ± 0.8
CC(N)(F)N1C=CC1>>CC(=N)N1C=CC1.F  11.1 ± 0.6  27.7 ± 0.6
CC(N)(F)N1C=CC1>>C=C/C=N/C(C)(N)F  -20.7 ± 0.6  30.6 ± 0.6
CC(N)(F)N1C=CC1>>C=C/C=N\C(C)(N)F  -16.2 ± 0.6  46.2 ± 0.6
CC(N)(F)N1C=CC1>>C1=NCC1.CC(=N)F  10.1 ± 0.6  51.9 ± 0.6
CC(N)(F)N1C=CC1>>C1=NCC1.C=C(N)F  21.7 ± 0.6  58.7 ± 0.6
CC(Cl)C1=CC1.O=NCCl>>CC(Cl)C1(O/N=C/Cl)CC1  -56.8 ± 0.7  19.6 ± 0.8
CC(Cl)C1=CC1.O=NCCl>>C[C@@H](Cl)[C@@H]1C[C@H]1O/N=C/Cl  -55.7 ± 0.7  19.6 ± 0.8
CC(Cl)C1=CC1.O=NCCl>>CC(Cl)C1=C[N+]([O-])(CCl)C1  -30.4 ± 0.7  47.9 ± 0.9
C/C=C\NCC.C=C(C=S)CO>>C=C[C@@H](NCC)[C@@H](S)C(=C)CO  -13.2 ± 0.8  21.3 ± 0.9
C=C(N)C(C)(CN)CN>>C/C(N)=C(/C)CN.C=N  24.2 ± 0.6  48.7 ± 0.6
C=C(N)C(C)(CN)CN>>CC(=N)C(C)(CN)CN  -1.1 ± 0.6  65.8 ± 0.6
C=C(N)C(C)(CN)CN>>C=C(N)C(C)CN.C=N  24.4 ± 0.6  101.5 ± 0.6
C=C(N)C(C)(CN)CN>>C=C(N)C(C)(C=N)CN.[H][H]  31.6 ± 0.6  107.0 ± 0.6
CS[C@@H]1CCS[C@@H]1O>>CSC(C=O)CCS  9.2 ± 0.6  48.0 ± 0.6
CS[C@@H]1CCS[C@@H]1O>>CSCCCSC=O  4.1 ± 0.6  86.3 ± 0.6
O=C(C[SiH3])/C(Cl)=C/O>>O/C(C[SiH2-])=C(/Cl)C=[OH+]  43.5 ± 0.6  53.6 ± 0.6
O=C(C[SiH3])/C(Cl)=C/O>>O/C=C(Cl)/C(O)=C/[SiH3]  9.1 ± 0.6  59.9 ± 0.6
O=C(C[SiH3])/C(Cl)=C/O>>C=[SiH2].O=C/C(Cl)=C/O  48.6 ± 0.6  73.3 ± 0.6
O=C(C[SiH3])/C(Cl)=C/O>>C=[SiH2].O=C=C(Cl)CO  65.2 ± 0.6  82.7 ± 0.6
O=C(C[SiH3])/C(Cl)=C/O>>O/C=C\Cl.O=C=C[SiH3]  24.6 ± 0.6  83.2 ± 0.6
C/C=C(/C)BO.CN1O[SiH]1N>>C[C@H](BO)[C@@H](C)N[Si@@H]1ON1C  -11.2 ± 0.8  69.4 ± 0.8
CCC(S)CC=C=CO>>CCC(S)C/C=C\C=O  -22.9 ± 0.6  51.5 ± 0.6
CCC(S)CC=C=CO>>CCC1CC=C(CO)S1  -32.8 ± 0.6  62.4 ± 0.7
CCC(S)CC=C=CO>>CC.OC=C=CCC=S  23.1 ± 0.6  79.0 ± 0.6
C[C@@](S)(C#CO)[C@@]1(N)C[C@@H]1N>>CC(S)=C=CO.N=C1CC1N  25.5 ± 0.8  59.5 ± 0.8
C[C@@](S)(C#CO)[C@@]1(N)C[C@@H]1N>>C=C(N)[C@H](N)[C@](C)(S)C#CO  -8.8 ± 0.8  64.4 ± 0.8
C[C@@](S)(C#CO)[C@@]1(N)C[C@@H]1N>>CC(S)=C=CO.NC1=CC1N  33.5 ± 0.8  65.8 ± 0.8